Lowest calculated barriers found (gas phase, electronic energies; ±1 kJ/mol)

reaction, barrier, reaction energy (kJ/mol)
CC[CH+]C1CC1 -> [CH2+][C@H]1C[C@@H]1CC | 37 | 13
CC[CH+]C1CC1 -> C/C=C/[CH+]CC | 151 | -40
CC[CH+]C1CC1 -> C[C+](C)C1CC1 | 168 | -39
CC[CH+]C1CC1 -> [CH2+]/C=C(/C)CC | 281 | -30
CC[CH+]C1CC1 -> C=CC(C)C[CH2+] | 283 | 83
C[CH+]C1CC1 -> [CH2+][C@H]1C[C@@H]1C | 37 | 17
C[CH+]C1CC1 -> C/C=C\[CH+]C | 140 | -28
C[CH+]C1CC1 -> C/C=C/[CH+]C | 145 | -40